Calculated reactions, lowest barriers found (electronic energies, gas phase; products apart, ions in contact; closed-shell steps only)

Reactant: N/C(NS)=C(Cl)\C(=C\S)CO
Product: N=C(NS)/C(Cl)=C(/CO)CS
Barrier: 114 ± 3 kJ/mol
Reaction energy: -22 ± 3 kJ/mol

Reactant: N/C(NS)=C(Cl)\C(=C\S)CO
Product: C=C(C=S)/C(Cl)=C(\N)NS.O
Barrier: 124 ± 3 kJ/mol
Reaction energy: 42 ± 3 kJ/mol

Reactant: N/C(NS)=C(Cl)\C(=C\S)CO
Product: N=C(N)/C(Cl)=C(/CO)C(S)S
Barrier: 178 ± 9 kJ/mol
Reaction energy: -58 ± 3 kJ/mol

Reactant: N/C(NS)=C(Cl)\C(=C\S)CO
Product: [NH3+]/C([N-]S)=C(Cl)\C(=C\S)CO
Barrier: 218 ± 3 kJ/mol
Reaction energy: 160 ± 3 kJ/mol

Reactant: C=NC(C)(/C=C(/C)N)CBr
Product: C=N.CC(=N)/C=C(/C)CBr
Barrier: 172 ± 3 kJ/mol
Reaction energy: 83 ± 3 kJ/mol

Reactant: C=NC(C)(/C=C(/C)N)CBr
Product: CC1=CC(C)(CBr)NCN1
Barrier: 232 ± 3 kJ/mol
Reaction energy: -53 ± 3 kJ/mol

Reactant: C=NC(C)(/C=C(/C)N)CBr
Product: C=N/C(C)=C/C(C)=N.CBr
Barrier: 278 ± 3 kJ/mol
Reaction energy: 87 ± 3 kJ/mol

Reactant: C=NC(C)(/C=C(/C)N)CBr
Product: C=NC(C)(CBr)CC(C)=N
Barrier: 289 ± 3 kJ/mol
Reaction energy: 3 ± 3 kJ/mol

Reactant: C=NC(C)(/C=C(/C)N)CBr
Product: C.C=N/C(=C\C(C)=N)CBr
Barrier: 305 ± 3 kJ/mol
Reaction energy: 76 ± 3 kJ/mol

Reactant: C=NC(C)(/C=C(/C)N)CBr
Product: C=NC(C)(/C=C(/[CH2-])[NH3+])CBr
Barrier: 356 ± 3 kJ/mol
Reaction energy: 245 ± 3 kJ/mol

Reactant: C=NC(C)(/C=C(/C)N)CBr
Product: [CH]NC(C)(/C=C(/C)N)CBr
Barrier: 369 ± 3 kJ/mol
Reaction energy: 159 ± 3 kJ/mol

Reactant: B/C=N/SC(C)CO
Product: BCN=S.C/C=C\O
Barrier: 248 ± 2 kJ/mol
Reaction energy: 175 ± 9 kJ/mol

Reactant: B/C=N/SC(C)CO
Product: BCN=S.C=CCO
Barrier: 272 ± 2 kJ/mol
Reaction energy: 199 ± 9 kJ/mol

Reactant: B/C=N/SC(C)CO
Product: B/C=N/SC(=C)C.O
Barrier: 311 ± 2 kJ/mol
Reaction energy: 51 ± 2 kJ/mol

Reactant: B/C=N/SC(C)CO
Product: B/C=N/SCC.C=O
Barrier: 408 ± 2 kJ/mol
Reaction energy: 89 ± 2 kJ/mol

Reactant: COc1ccc(C(Cl)CC[O-])cc1
Product: COc1c[c-]c(C(Cl)CCO)cc1
Barrier: 54 ± 4 kJ/mol
Reaction energy: 52 ± 4 kJ/mol

Reactant: COc1ccc(C(Cl)CC[O-])cc1
Product: COC1=CC2OCCC=C2C=C1.[Cl-]
Barrier: 54 ± 4 kJ/mol
Reaction energy: -48 ± 4 kJ/mol

Reactant: COc1ccc(C(Cl)CC[O-])cc1
Product: COc1ccc([C-](Cl)CCO)cc1
Barrier: 54 ± 4 kJ/mol
Reaction energy: 22 ± 4 kJ/mol

Reactant: COc1ccc(C(Cl)CC[O-])cc1
Product: COc1ccc(C2CCO2)cc1.[Cl-]
Barrier: 58 ± 4 kJ/mol
Reaction energy: -93 ± 4 kJ/mol

Reactant: COc1ccc(C(Cl)CC[O-])cc1
Product: C=Cc1ccc(OC)cc1.C=O.[Cl-]
Barrier: 63 ± 4 kJ/mol
Reaction energy: -90 ± 4 kJ/mol

Reactant: COc1ccc(C(Cl)CC[O-])cc1
Product: COc1ccc(/C=C\CO)cc1.[Cl-]
Barrier: 136 ± 4 kJ/mol
Reaction energy: -125 ± 4 kJ/mol

Reactant: COc1ccc(C(Cl)CC[O-])cc1
Product: COc1ccc(OCC[CH-]Cl)cc1
Barrier: 198 ± 4 kJ/mol
Reaction energy: 149 ± 4 kJ/mol

Reactant: COc1ccc(C(Cl)CC[O-])cc1
Product: C1CO1.COc1ccc([CH-]Cl)cc1
Barrier: 231 ± 4 kJ/mol
Reaction energy: 182 ± 4 kJ/mol

Reactant: COc1ccc(C(Cl)CC[O-])cc1
Product: COc1ccc(C(Cl)C[CH-]O)cc1
Barrier: 279 ± 4 kJ/mol
Reaction energy: 163 ± 4 kJ/mol

Reactant: C/C(=C/C(=O)O)COO
Product: C/C(C=C(O)O)=C\OO
Barrier: 169 ± 2 kJ/mol
Reaction energy: 92 ± 2 kJ/mol

Reactant: C/C(=C/C(=O)O)COO
Product: C/C(O)=C/C(=O)O.C=O
Barrier: 223 ± 8 kJ/mol
Reaction energy: -232 ± 2 kJ/mol

Reactant: C/C(=C/C(=O)O)COO
Product: C=C(C)COO.O=C=O
Barrier: 286 ± 2 kJ/mol
Reaction energy: -15 ± 2 kJ/mol

Reactant: C/C(=C/C(=O)O)COO
Product: CC(=C=C(O)O)COO
Barrier: 326 ± 2 kJ/mol
Reaction energy: 183 ± 2 kJ/mol

Reactant: CC#C[Si](C)(C)C(C)NC
Product: CC1=C[Si](C)(C)C(C)N1C
Barrier: 350 ± 9 kJ/mol
Reaction energy: -98 ± 3 kJ/mol

Reactant: CC#C[Si](C)(C)C(C)NC
Product: C.CC#C/[Si](C)=C(\C)NC
Barrier: 409 ± 3 kJ/mol
Reaction energy: 198 ± 3 kJ/mol